Isomers by computed energy, kJ/mol (electronic energies, gas phase; best shapes found)

C[C@H]1C=C[C@@H](N)[C@H](NC=O)O1  0
C[C@@H]1O[C@H]2N[C@H](O)[C@@H]1C=C2N  15 ± 3
C[C@@H]1O[C@@H](N)C(N)=C[C@H]1C=O  17 ± 3
C[C@@H]1O[C@H]2N[C@@H]3O[C@@]2(N)C[C@H]13  19 ± 4
C[C@H](O)[C@H]1C=C(N)C=N[C@@H]1O  28 ± 3
C[C@@H]1OC=N[C@H](O)[C@@H]1/C=C/N  32 ± 3
C[C@H]1C=C[C@@H](N)[C@H](/N=C/O)O1  40 ± 3

C=C1SC1C=O  0
OC1C=CC1=S  30 ± 2
[S-]C1=C[O+]=CC1  87 ± 9
C=COC=C=S  92 ± 2
S=C1C[C@@H]2O[C@H]12  97 ± 2